Computed reactions and their energies (gas phase, no zero-point energy; reactants and products apart; machine-learned potential, ±0.6 kcal/mol)

O=C[C:1]#[N:2].[O+](=[CH2:3])[O-:4] → O=C[C:1]1=[N:2][CH2:3]O[O:4]1 ([3+2] cycloaddition): formed C1–O4, N2–C3; ΔE = -59 kcal/mol

---

C(=[O:3])[OH:4].[CH2:1]=[O:2] → C([O:3][CH2:1][OH:2])=[O:4] (addition): broken O4–H5; formed C1–O3, O2–H5; ΔE = -16 kcal/mol

C(=[O:2])[OH:3].O=[CH2:1] → C([OH:2])=[O:3].[H:4][H:6].[O+]#[C-:1] (loss of hydrogen): broken C1–H4, C1–H5, O3–H6; formed H4–H6, H5–O2; ΔE = +5 kcal/mol

---

C(=[O:3])[OH:4].FC(F)(F)O[CH:1]=[O:2] → FC(F)(F)O[CH:1]([OH:2])[O:3]C=[O:4] (addition): broken O4–H5; formed C1–O3, O2–H5; ΔE = -2 kcal/mol

O=C[OH:3].O=[CH:1][O:2]C(F)(F)F → FC(F)(F)[OH:2].O=C[O:3][CH:1]=O (exchange): broken C1–O2, O3–H4; formed C1–O3, O2–H4; ΔE = +2 kcal/mol

FC(F)(F)O[CH:1]=[O:2].O[CH:4]=[O:3] → O[C@H:4]1[O:2][C@H:1](OC(F)(F)F)[O:3]1 ([2+2] cycloaddition): formed C1–O3, O2–C4; ΔE = +16 kcal/mol

---

C(=[O:3])[OH:4].CC(=O)N[CH:1]=[O:2] → CC(=O)N[CH:1]([OH:2])[O:3]C=[O:4] (addition): broken O4–H5; formed C1–O3, O2–H5; ΔE = -3 kcal/mol

CC(=O)[NH:1]C=[O:2].O[CH:4]=[O:3] → CC(=O)/[N:1]=C/[O:2][CH:4](O)[OH:3] (addition): broken N1–H5; formed O2–C4, H5–O3; ΔE = +13 kcal/mol

CC([NH:1]C=O)=[O:2].O[CH:4]=[O:3] → C/C(=[N:1]\C=O)[O:2][CH:4](O)[OH:3] (addition): broken N1–H5; formed O2–C4, H5–O3; ΔE = +14 kcal/mol

O=CNC([CH3:1])=[O:2].O[CH:4]=[O:3] → O=CNC(=[CH2:1])[O:2][CH:4](O)[OH:3] (addition): broken C1–H5; formed O2–C4, H5–O3; ΔE = +21 kcal/mol

C[C:2](=O)[NH:1]C=O.O=C[OH:3] → C[C:2](=O)[O:3]C=O.O=C[NH2:1] (exchange): broken N1–C2, O3–H4; formed N1–H4, C2–O3; ΔE = +10 kcal/mol

---

C(=[O:3])[OH:4].O[CH:1]=[O:2] → O[CH:1]([OH:2])[O:3]C=[O:4] (addition): broken O4–H5; formed C1–O3, O2–H5; ΔE = 0 kcal/mol

C(=[O:3])[OH:4].O=[CH:1][OH:2] → C([OH:3])=[O:4].[O+]#[C-:1].[OH2:2] (loss of water): broken C1–O2, C1–H5, O4–H6; formed O2–H6, H5–O3; ΔE = +9 kcal/mol

O[CH:1]=[O:2].O[CH:4]=[O:3] → O[C@@H:1]1[O:2][C@@H:4](O)[O:3]1 ([2+2] cycloaddition): formed C1–O3, O2–C4; ΔE = +20 kcal/mol

---

C(=[O:3])[OH:4].OCC[CH:1]=[O:2] → OCC[CH:1]([OH:2])[O:3]C=[O:4] (addition): broken O4–H5; formed C1–O3, O2–H5; ΔE = -13 kcal/mol

OC[CH2:2]C=[O:1].O[CH:4]=[O:3] → OC/[CH:2]=C/[O:1][CH:4](O)[OH:3] (addition): broken C2–H5; formed O1–C4, H5–O3; ΔE = +11 kcal/mol

O=C[OH:3].O=[CH:1][CH2:2]CO → O=C[O:3][CH:1]=O.OC[CH3:2] (exchange): broken C1–C2, O3–H4; formed C1–O3, C2–H4; ΔE = +3 kcal/mol

---

C(=[O:3])[OH:4].O=Cc1c[cH:1][cH:2]s1 → O=CC1=C[CH2:1][CH:2]([O:3]C=[O:4])S1 (addition): broken O4–H5; formed C1–H5, C2–O3; ΔE = +7 kcal/mol

C(=[O:3])[OH:4].O=Cc1c[cH:1][cH:2]s1 → O=CC1=C[CH:1]([O:3]C=[O:4])[CH2:2]S1 (addition): broken O4–H5; formed C1–O3, C2–H5; ΔE = +8 kcal/mol

C(=[O:3])[OH:4].O=C[c:1]1scc[cH:2]1 → O=C[C:1]1([O:3]C=[O:4])SC=C[CH2:2]1 (addition): broken O4–H5; formed C1–O3, C2–H5; ΔE = +12 kcal/mol

O=C[c:1]1cc[cH:2]s1.O[CH:4]=[O:3] → O=C[C@@:1]12C=C[C@@H:2](S1)[C@@H:4](O)[O:3]2 ([4+2] cycloaddition): formed C1–O3, C2–C4; ΔE = +29 kcal/mol

---

C(=[O:3])[OH:4].Clc1ccc([CH:1]=[O:2])cc1 → Clc1ccc([CH:1]([OH:2])[O:3]C=[O:4])cc1 (addition): broken O4–H5; formed C1–O3, O2–H5; ΔE = -8 kcal/mol

C(=[O:3])[OH:4].O=C[c:1]1ccc(Cl)c[cH:2]1 → O=C[C:1]1([O:3]C=[O:4])C=CC(Cl)=C[CH2:2]1 (addition): broken O4–H5; formed C1–O3, C2–H5; ΔE = +24 kcal/mol

O=Cc1c[cH:1]c(Cl)c[cH:2]1.O=[CH:3]O → O=CC1=C[CH2:1]C(Cl)=C[CH:2]1[C:3](=O)O (addition): broken C3–H4; formed C1–H4, C2–C3; ΔE = +4 kcal/mol

O=C[c:1]1cc[c:2](Cl)cc1.O=[CH:3]O → O=C[C@:1]1([C:3](=O)O)C=C[C@H:2](Cl)C=C1 (addition): broken C3–H4; formed C1–C3, C2–H4; ΔE = +12 kcal/mol

O=[CH:1]c1ccc(Cl)c[cH:2]1.O[CH:4]=[O:3] → O=[C:1]=C1C=CC(Cl)=C[CH:2]1[O:3][CH2:4]O (addition): broken C1–H5; formed C2–O3, H5–C4; ΔE = +42 kcal/mol

---

C(=[O:3])[OH:4].COc1ccc([CH:1]=[O:2])cc1 → COc1ccc([CH:1]([OH:2])[O:3]C=[O:4])cc1 (addition): broken O4–H5; formed C1–O3, O2–H5; ΔE = -7 kcal/mol

C(=[O:3])[OH:4].CO[c:1]1ccc(C=O)c[cH:2]1 → CO[C:1]1([O:3]C=[O:4])C=CC(C=O)=C[CH2:2]1 (addition): broken O4–H5; formed C1–O3, C2–H5; ΔE = +19 kcal/mol

CO[c:2]1cc[c:1](C=O)cc1.O[CH:4]=[O:3] → CO[C@:2]12C=C[C@:1](C=O)(C=C1)[C@H:4](O)[O:3]2 ([4+2] cycloaddition): formed C1–C4, C2–O3; ΔE = +39 kcal/mol

C(=[O:3])[OH:4].COc1cc[c:1](C=O)[cH:2]c1 → COC1=C[CH2:2][C:1](C=O)([O:3]C=[O:4])C=C1 (addition): broken O4–H5; formed C1–O3, C2–H5; ΔE = +24 kcal/mol

C(=[O:3])[OH:4].CO[c:1]1ccc(C=O)c[cH:2]1 → CO[C@H:1]1C=CC(C=O)=C[C@@H:2]1[O:3]C=[O:4] (addition): broken O4–H5; formed C1–H5, C2–O3; ΔE = +25 kcal/mol

---

C[Si:2](C)(C)[CH:1]=O.O[CH:4]=[O:3] → C[Si:2](C)(C)[O:3][CH2:4]O.[O+]#[C-:1] (exchange): broken C1–Si2, C1–H5; formed Si2–O3, H5–C4; ΔE = -32 kcal/mol

C[Si](C)(C)[CH:1]=[O:2].O=C[OH:3] → C[Si](C)(C)[CH:1]([OH:2])[O:3]C=O (addition): broken O3–H4; formed C1–O3, O2–H4; ΔE = -16 kcal/mol

C[Si](C)(C)C=O.O=[CH:1][OH:2] → C[Si](C)(C)C=O.[O+]#[C-:1].[OH2:2] (loss of water): broken C1–O2, C1–H3; formed O2–H3; ΔE = +9 kcal/mol

---

C(=[O:3])[OH:4].COC(=O)[CH:1]=[O:2] → COC(=O)[CH:1]([OH:2])[O:3]C=[O:4] (addition): broken O4–H5; formed C1–O3, O2–H5; ΔE = -14 kcal/mol

C(=[O:3])[OH:4].CO[C:1](C=O)=[O:2] → CO[C:1](C=O)([OH:2])[O:3]C=[O:4] (addition): broken O4–H5; formed C1–O3, O2–H5; ΔE = +3 kcal/mol

C[O:2][C:1](=O)C=O.O=C[OH:3] → C[OH:2].O=C[C:1](=O)[O:3]C=O (exchange): broken C1–O2, O3–H4; formed C1–O3, O2–H4; ΔE = +19 kcal/mol

---

C(=[O:3])[OH:4].CS[CH:1]=[O:2] → CS[CH:1]([OH:2])[O:3]C=[O:4] (addition): broken O4–H5; formed C1–O3, O2–H5; ΔE = -1 kcal/mol

C[S:2][CH:1]=O.O=C[OH:3] → C[SH:2].O=C[O:3][CH:1]=O (exchange): broken C1–S2, O3–H4; formed C1–O3, S2–H4; ΔE = +9 kcal/mol